Isomers, calculated energies in kcal/mol (electronic energies, gas phase; best shapes found; from a machine-learned potential, ±0.6 kcal/mol)

COC[C@]1(C)CC[C@H](Cl)N1 < CCC(C)(/C=N/Cl)COC < COCC(C)CC/C=N/Cl < COC[C@]1(C)CC[C@@H]1NCl
0, 35, 36, 44

---

CCC1CCC(N)=C1Br ≈ CC[C@H]1CCC(=N)[C@@H]1Br < C=C(N)/C(Br)=C(\C)CC
0, 0, 18

---

C#CCCC(=O)/N=C/Br < O=C1CC=C=CN1CBr < C#CC/C=C(O)\N=C\Br < C=C=COC(=C)/N=C/Br < BrC1C=C2CCC(=N1)O2
0, 4, 14, 26, 31

---

CC1(O)CCOC1=S < CC1CCOC(=S)O1 < CC1=CCOC1(O)S < C=C1CCOC1(O)S ≈ CC1(C(=O)S)CCO1 < C[C@]12CCO[C@@]1(S)O2 < CC1(CCO)OC1=S
0, 6, 9, 14, 14, 23, 29